Computed activation energies (gas phase, electronic energies; relative to separate molecules; closed-shell steps only; from a machine-learned potential)

Reactions of NNC[SiH3]

| product | barrier (kJ/mol) |
|---|---|
| C=N.N[SiH3] | 182 ± 1 |
| N[NH2+]C[SiH2-] | 231 ± 1 |
| N.N=C[SiH3] | 270 ± 1 |
| C1NN[SiH2]1.[H][H] | 280 ± 1 |
| NN1C[SiH2]1.[H][H] | 320 ± 1 |

---

Reactions of CCC(N)=C=C(OC)ON

| product | barrier (kJ/mol) |
|---|---|
| CCC(=N)/C=C(/OC)ON | 175 ± 3 |
| CCC(=N)C#CON.CO | 200 ± 3 |
| CCC(N)C#COC.N=O | 247 ± 3 |
| C/C=C([NH3+])/[C-]=C(/OC)ON | 328 ± 3 |
| CC.COC(=C=C=N)ON | 427 ± 3 |

---

Reactions of BrSOC1=CC1.OC(O)S

| product | barrier (kJ/mol) |
|---|---|
| OC(S)OC1(OSBr)CC1 | 146 ± 3 |

---

Reactions of C#CCO.NCC(=O)C=S

| product | barrier (kJ/mol) |
|---|---|
| NCC(=O)CSC=C=CO | 64 ± 3 |
| N/C=C(/C=S)O/C=C/CO | 138 ± 3 |
| NCC(C=S)OC=C=CO | 166 ± 3 |
| C=C(CO)OC(=C=S)CN | 183 ± 3 |

---

Reactions of CC[Si](C)(O)C(=N)O

| product | barrier (kJ/mol) |
|---|---|
| CC[Si](C)(O)C(N)=O | 140 ± 2 |
| CC[Si](C)(O)O.[C-]#[NH+] | 175 ± 2 |
| CC[Si](C)(O)C#N.O | 236 ± 2 |
| C.CC[Si](=O)C(=N)O | 280 ± 2 |
| CC.C[Si](=O)C(=N)O | 288 ± 2 |

---

Reactions of C=C1ONCN(O)C1=C=O

| product | barrier (kJ/mol) |
|---|---|
| C=C1ONCN=C1C(=O)O | 122 ± 3 |
| CC(=O)C(=C=O)N(O)C=N | 182 ± 9 |
| C=C1ONC=NC1=C=O.O | 199 ± 9 |
| C=C(C#CO)ONCN=O | 260 ± 3 |

---

Reactions of CC(N)(F)C=N.NBC/C=C/S

| product | barrier (kJ/mol) |
|---|---|
| C[C@@](N)(F)[C@@H](N)S/C=C/CBN | 133 ± 4 |
| C[C@@](N)(F)CN[C@H](C=S)CBN | 141 ± 4 |

---

Reactions of CC[C@@H](N)[C@H](C)/C(C)=C(\C)O

| product | barrier (kJ/mol) |
|---|---|
| C.CC[C@@H](N)[C@H](C)C(C)=C=O | 379 ± 3 |

---

Reactions of CC(Br)CON.N#CCOC=O

| product | barrier (kJ/mol) |
|---|---|
| CC(Br)CONC=O.N#CCO | 156 ± 4 |
| CC(Br)CONC(=N)COC=O | 199 ± 4 |

---

Reactions of N[SiH2]C1SNC1=C=O

| product | barrier (kJ/mol) |
|---|---|
| N=C(C#[O+])C([S-])[SiH2]N | 93 ± 9 |
| N[SiH2]/C=C1\NSC1=O | 104 ± 9 |
| OC1=C2NSC2[SiH2]N1 | 152 ± 2 |
| O=C1N[SiH2][C@@H]2SN[C@@H]12 | 237 ± 2 |

---

Reactions of CN[C@@H]1CC[C@]1(C)N

| product | barrier (kJ/mol) |
|---|---|
| C/N=C/CC[C-](C)[NH3+] | 236 ± 2 |
| CNC1CC=C1C.N | 308 ± 2 |
| CCC(C)(N)/C=N/C | 369 ± 2 |

---

Reactions of CCC1COC=C1[SiH2]C

| product | barrier (kJ/mol) |
|---|---|
| CC/C(C)=C(/C=O)[SiH2]C | 273 ± 3 |
| C=C(CC)C(C=O)[SiH2]C | 290 ± 3 |
| CC[C@@H]1[C@@H]2OC[C@]12[SiH2]C | 395 ± 3 |
| C[SiH2][C@@H]1[C@H]2CC[C@@H]1OC2 | 414 ± 3 |